Dissociation, calculated (gas phase, no zero-point energy; products in contact; closed-shell steps only; machine-learned potential)

barrier, reaction energy in kcal/mol
C=C(SC)SC1=COC1>>C=C=[S+]C.[S-]C1=COC1  70.0 ± 2.1  66.3 ± 2.1
CC1(Cl)NCNC=C1Cl>>CC1=C(Cl)C=[NH+]CN1.[Cl-]  12.3 ± 0.6  -0.5 ± 0.7
CC(N)(N)Br>>CC(N)=[NH2+].[Br-]  4.7 ± 0.4  -3.3 ± 0.4
CC[C@H](NC)N(N)[C@@H](S)CN>>CCC(NC)/[N+](N)=C/CN.[SH-]  37.1 ± 0.8  36.2 ± 0.8
CCNC(C)(Cl)CC>>CC/[NH+]=C(/C)CC.[Cl-]  16.5 ± 0.6  4.1 ± 0.6